Loss of formic acid, calculated (gas phase, no zero-point energy; products apart; closed-shell steps only)

(barrier, reaction energy; kJ/mol)
CN(O)C(C)(Br)C=O → C/N=C(\C)Br.O=CO: 232 ± 2, -122 ± 2
CCC(C)OC=O → C=CCC.O=CO: 216 ± 1, +82 ± 1
NCCCC(Cl)OC=O → NCC/C=C/Cl.O=CO: 299 ± 3, +66 ± 3
CCC(C)OC=O → C/C=C\C.O=CO: 218 ± 1, +76 ± 1
NCCCC(Cl)OC=O → NCC/C=C\Cl.O=CO: 231 ± 3, +67 ± 3